Isomers, calculated energies in kJ/mol (electronic energies, gas phase; best shapes found)

CB1C/C1=C1\CC=NC1 < C#CC1(BC)CC=NC1 < C=NC1C=C=C(BC)C1
0, 7 ± 3, 197 ± 9

C[C@@H]1CO[C@@](C)(N)[C@]1(C)N=O < CC(=N)[C@](C)(N=O)[C@H](C)CO < C=C(N)[C@](C)(N=O)[C@H](C)CO < C=C([NH-])[C@](C)([NH+]=O)[C@H](C)CO < [CH-]=C([NH3+])[C@](C)(N=O)[C@H](C)CO
0, 49 ± 3, 58 ± 3, 179 ± 9, 368 ± 3

CC[C@@]1(C)COC(=O)[C@@H]1C < CC[C@]1(C)COC(=O)[C@@H]1C < C[C@H]1C(=O)[C@H](C)C[C@@]1(C)O < C[C@H]1C(=O)[C@H](C)C1(C)CO
0, 2 ± 2, 21 ± 2, 126 ± 2

F[C@]12SC=N[C@H]1S2 < FC(=S)/C=N/C=S < FC(=S)C1N=CS1 < FC(=S)/C=N\C=S
0, 49 ± 2, 58 ± 2, 59 ± 2

C=C1[C@H]2[C@H](C)[C@H]2[C@@H]1C < C=C1[C@H]2[C@@H](C)[C@H]2[C@@H]1C < C=C=CC(C)/C=C/C
0, 3 ± 1, 5 ± 1

CP(C)C(=O)CCO < CP(C)C(O)CC=O < CP(C)C(O)/C=C/O
0, 13 ± 2, 58 ± 2

C=C(C)/C(Br)=N/C < C=N/C=C(\C)CBr < CN=C=C(C)CBr < C=N[C]C(C)CBr
0, 23 ± 2, 57 ± 2, 148 ± 2

C=C1C=C[C@H]1O[Si@@H](C)C#CF < C=C=C/C=C/O[SiH](C)C#CF < CC1=CC=C1O[SiH](C)C#CF < C[SiH](C#CF)OCC1=CC=C1
0, 6 ± 3, 115 ± 3, 155 ± 3

CC[C@H]1C(=O)N=C(C)O[C@H]1C < CC[C@H]1C(=O)N2C[C@@H]2O[C@H]1C < CC[C@@H](C=O)[C@H](C)O[C@H]1C=N1
0, 141 ± 3, 280 ± 3

C=N/C(C)=C/OC < COC1CN=C1C < C=C1NCC1OC
0, 6 ± 2, 31 ± 2